Isomers, calculated energies in eV (gas phase, electronic energies; best shapes found; machine-learned potential)

isomer,energy
NC1CCCN1C(=S)Cl,0.00
N=CCCC/N=C(/S)Cl,1.07 ± 0.03
N=CCCC/N=C(\S)Cl,1.14 ± 0.03
S=C(Cl)N1CCCCN1,1.14 ± 0.03
Cl/C1=N\CCCCNS1,1.39 ± 0.03
S=C=NNCCCCCl,1.63 ± 0.03
C=NN(CCC)C(=S)Cl,1.91 ± 0.03
S=C(Cl)[NH+]1CCC[CH-]N1,4.59 ± 0.09

---

isomer,energy
CN1C(F)CC(=O)C1(C)C,0.00
C=C(C)C(=O)CC(F)NC,0.70 ± 0.03
C=C(C)/C(O)=C/C(F)NC,0.98 ± 0.03

---

isomer,energy
CC1=C(Br)NC(F)C1=O,0.00
CC1=C(O)C(F)=NC1Br,0.17 ± 0.03
CC1=C(O)C(F)N=C1Br,0.35 ± 0.03
Cc1c(Br)[nH]c(F)c1O,0.37 ± 0.03

---

isomer,energy
CCCC1=CSN(C)N=C1O,0.00
C=N/N=C(/O)C(C=S)CCC,0.14 ± 0.03
CCCC(=C=S)/C(O)=N\NC,0.51 ± 0.03
CCCC(C=S)C(=O)/N=N\C,0.67 ± 0.03
CCC/C(C=S)=C(O)/N=N\C,0.82 ± 0.03